Loss of acetone: 8 computed examples (gas phase, electronic energies; products apart; closed-shell steps only)

barrier, reaction energy in kcal/mol
- CC(C)(O)S/C(O)=C/N → CC(C)=O.NCC(O)=S: 27.7 ± 0.6, 2.2 ± 0.6
- CN(CN)C(C)(C)O → CC(C)=O.CNCN: 41.0 ± 0.6, 11.1 ± 0.6
- C=C(S)C(C)(CN)C(C)(C)O → C/C(S)=C(/C)CN.CC(C)=O: 49.1 ± 0.8, 6.3 ± 0.8
- C=C=C(C#CC)C(C)(C)O → C=C=C=C=CC.CC(C)=O: 49.2 ± 0.4, 18.1 ± 0.5
- C=NNC(C)(C)OC → C=NNC.CC(C)=O: 76.6 ± 0.6, 3.9 ± 0.6
- C=C=C(C#CC)C(C)(C)O → C=C=CC#CC.CC(C)=O: 78.8 ± 0.4, 12.7 ± 0.4
- C=C(S)C(C)(CN)C(C)(C)O → C=C(S)C(C)CN.CC(C)=O: 84.3 ± 0.8, 7.1 ± 0.8
- C/C=C/CCC(C)(C)O → C/C=C/CC.CC(C)=O: 87.8 ± 0.4, 10.6 ± 0.4